Computed reactions and their energies (electronic energies, gas phase; from a machine-learned potential, ±0.5 kcal/mol)

reactant: CC(C)=NCBO
product: CC(C)N1CB1O
reaction energy: 4.8 kcal/mol

reactant: CC(C)=NCBO
product: C=C(C)NCBO
reaction energy: 7.2 kcal/mol

reactant: COC[C@@]1(O)OC[C@]1(C)Cl
product: COCC(=O)C(C)(Cl)CO
reaction energy: -9.1 kcal/mol